Computed reactions, easiest found (gas phase, electronic energies; reactants and products apart; closed-shell steps only)

Start: C1=CC2=C(C1)CNCC2

| product | barrier (kcal/mol) | reaction energy (kcal/mol) | kind |
|---|---|---|---|
| C1=C2CCNCC2=CC1 | 30.7 ± 0.6 | 1.3 ± 0.6 | [1,5] hydrogen shift |
| C1=CC2CNCCC2=C1 | 31.1 ± 0.6 | 0.3 ± 0.6 | [1,5] hydrogen shift |
| C=C1C=CCC1=C.C=N | 57.0 ± 0.7 | 35.8 ± 0.6 | retro-[4+2] cycloaddition |
| C=C1CC=CC1CC=N | 76.7 ± 0.7 | 14.7 ± 0.6 |  |
| C1=C2CCN3CC23CC1 | 82.7 ± 0.6 | 18.4 ± 0.6 |  |


Start: CC1CC(C)(C)CN=N1

| product | barrier (kcal/mol) | reaction energy (kcal/mol) | kind |
|---|---|---|---|
| C.CC1(C)C=NN=CC1 | 73.8 ± 0.6 | 12.4 ± 0.6 | loss of methane |
| CC1=NNCC(C)(C)C1 | 78.2 ± 0.7 | -11.8 ± 0.6 | [1,3] hydrogen shift |


Start: C=C(S)C(N)=O.NC1C=C1C=O

| product | barrier (kcal/mol) | reaction energy (kcal/mol) | kind |
|---|---|---|---|
| NC(=O)C(=S)C[C@@H]1[C@@H](N)[C@H]1C=O | 8.6 ± 0.8 | -55.0 ± 0.8 | addition |
| NC(=O)C(=S)C[C@@H](O)C1=C[C@@H]1N | 15.0 ± 0.8 | -19.1 ± 0.8 | addition |
| NC(=O)C(=S)C[C@@H](O)C1=C[C@H]1N | 15.3 ± 0.8 | -19.7 ± 0.8 | addition |
| NC1=C(S)C[C@@]2(C=O)[C@H](N)[C@H]2O1 | 16.0 ± 0.9 | -40.6 ± 0.9 | [4+2] cycloaddition |
| C=C(S)C(=O)N[C@@H]1/C(=C\O)[C@@H]1N | 19.9 ± 0.8 | -31.2 ± 0.9 | addition |
| C=C(S)C(=N)O[C@@]1(C=O)C[C@H]1N | 24.4 ± 0.9 | -27.3 ± 0.9 | addition |
| C[C@@](S)(C(N)=O)[C@H]1C(=C=O)[C@@H]1N | 28.5 ± 0.8 | -40.7 ± 0.8 | addition |


Start: CC(N)NC(=C=O)CO

| product | barrier (kcal/mol) | reaction energy (kcal/mol) | kind |
|---|---|---|---|
| CC([NH3+])[N-]C(=C=O)CO | 54.6 ± 0.6 | 50.0 ± 0.6 | [1,3] hydrogen shift |
| C/C=N/C(=C=O)CO.N | 55.7 ± 0.7 | 8.9 ± 0.6 | loss of ammonia |
| CC=N.NC(=C=O)CO | 61.6 ± 0.6 | 18.5 ± 0.6 |  |
| C=CNC(=C=O)CO.N | 75.1 ± 0.7 | 17.6 ± 0.6 | loss of ammonia |


Start: C=C1CC=C(O)C1S

| product | barrier (kcal/mol) | reaction energy (kcal/mol) | kind |
|---|---|---|---|
| C=C1CC[C@@]2(O)S[C@@H]12 | 48.4 ± 0.6 | -2.2 ± 0.6 |  |
| C=C1C=CC(O)=C1.S | 51.7 ± 0.6 | 14.3 ± 0.6 | loss of hydrogen sulfide |
| C[C@@]12CC=C(O)[C@@H]1S2 | 54.5 ± 0.6 | -3.6 ± 0.6 |  |
| C=C1CCC(=O)C1S | 69.0 ± 0.6 | -8.9 ± 0.6 | [1,3] hydrogen shift |
| C[C@@]12C[C@@H]1C(=O)[C@H]2S | 74.4 ± 0.6 | 14.8 ± 0.6 |  |
| C[C@@]12C[C@@H]1C(=O)[C@@H]2S | 76.4 ± 0.6 | 14.7 ± 0.6 |  |


Start: CCN/C(=C/N)SC

| product | barrier (kcal/mol) | reaction energy (kcal/mol) | kind |
|---|---|---|---|
| C[CH-]/[NH+]=C(\CN)SC | 56.8 ± 0.6 | 28.8 ± 0.6 | [1,4] hydrogen shift |
| CC/N=C(/CN)SC | 60.5 ± 0.6 | -3.5 ± 0.6 | [1,3] hydrogen shift |
| CC[N-]/C(=C/N)[SH+]C | 61.5 ± 0.6 | 56.4 ± 0.6 | [1,3] hydrogen shift |
| CCNC(C=N)SC | 69.5 ± 0.6 | 2.3 ± 0.6 | [1,3] hydrogen shift |


Start: N[C@@H]1C(C=O)=COC[C@@H]1O

| product | barrier (kcal/mol) | reaction energy (kcal/mol) | kind |
|---|---|---|---|
| C=CO.NC=C(C=O)C=O | 55.2 ± 0.7 | 16.0 ± 0.7 | retro-[4+2] cycloaddition |
| N=CC(O)COC=C=CO | 65.5 ± 0.7 | 49.2 ± 0.7 |  |
| N[C@@H]1[C@@H](C=O)[C@H]2OC[C@@H]1O2 | 68.8 ± 0.7 | 7.0 ± 0.7 |  |
| N[C@@H]1/C(=C/O)[C@H]2OC[C@@H]1O2 | 73.0 ± 0.7 | 17.4 ± 0.7 |  |
| C=C(O)C(N)/C(C=O)=C\O | 90.6 ± 0.7 | 11.1 ± 0.7 |  |
| O=C[C@@]12COC[C@H](O)[C@@H]1N2 | 94.5 ± 2.1 | 22.1 ± 0.7 |  |
| NC/C(C=O)=C\OCC=O | 96.5 ± 0.7 | 22.6 ± 0.7 |  |
| CO/C=C(/C=O)C(N)C=O | 101.8 ± 0.7 | 21.8 ± 0.7 |  |


Start: C/C(=C/N)C1(O)CCOC1

| product | barrier (kcal/mol) | reaction energy (kcal/mol) | kind |
|---|---|---|---|
| C/C=C/N.O=C1CCOC1 | 60.7 ± 0.7 | 13.9 ± 0.7 |  |
| CCOCC(=O)/C(C)=C\N | 73.8 ± 0.7 | -1.7 ± 0.7 |  |